Calculated relative energies of isomers, kJ/mol (gas phase, electronic energies; best shapes found; from a machine-learned potential, ±2 kJ/mol)

C[C@H]1CC(=O)C[C@@]1(C)N  0
CCC(C=O)CC(C)=N  68
C[C@H]1[C@H](C=O)C[C@@]1(C)N  105
C=CC(C)(N)C/C=C/O  143
C=CC(C=O)C[C-](C)[NH3+]  358

O=CC1=COBC1  0
O=CC1=C[BH2-][O+]=C1  115
O/C=C1\C=[BH-][O+]=C1  129
O=CC1C=[BH-][O+]=C1  181
O=CC1[C]OBC1  243

C=C1CN=CC1SC  0
C=C/C(=C/N=C)SC  72
C=NCCC#CSC  141
C=C=C(CN=C)SC  144
C=NC1C(C)=C1SC  177

CCCC/C(O)=C\CBr  0
C=CC(O)(Br)CCCC  8
CCCC[C@]1(Br)O[C@H]1C  50

C=C(C)P1CCCCO1  0
CC1(C)C2CCOP1C2  3
C=CCCP(O)C(=C)C  44
C=CCCOP=C(C)C  86

CCSC/C(C)=N/C  0
CN[C@]1(C)CS[C@H]1C  9
C=CC(C)(CS)NC  39
C[NH2+]C1(C)CS[C-]1C  295